Calculated relative energies of isomers, eV (gas phase, no zero-point energy; best shapes found; from a machine-learned potential, ±0.03 eV)

CC(=O)C(C)(F)N/N=C\O < CC(=O)C(C)(F)N/N=C/O < C/C(F)=C(/C)OC(O)N=N
0.00, 0.12, 1.29

C=C/C(=C\C(C)=O)CO < C=C/C(=C\C(=C)O)CO < C=CC(=C=C(C)O)CO < CC(O)=C=C1COC1C < CC/C=C(\C#CO)CO
0.00, 0.47, 1.01, 1.47, 1.51

ClC(Cl)Cc1ccco1 < ClC(Cl)/C=C1/C=CCO1 < ClC1(Cl)CC12C=CCO2 < O=CCC=C=CC(Cl)Cl < O/C=C\C=C=CC(Cl)Cl
0.00, 0.59, 1.47, 1.54, 1.68

O=C(O)[C@@H]1CCC[C@@H](Cl)C1 < C=C(C)C(Cl)CCC(=O)O < O=C1CCC(Cl)CCCO1 < O=C(O)CC/C=C/CCCl < O=C(O)CCC(Cl)C1CC1
0.00, 0.82, 0.90, 0.97, 1.17

COC(=O)CCCl < COC(=O)C(C)Cl < COC(C)C(=O)Cl < C[C@@H](Cl)[C@@]1(O)CO1 < CO/C(O)=C(/C)Cl
0.00, 0.07, 0.61, 1.19, 1.26

CC(C)(C)CCC(O)Cl < CC(C)(C)CC(Cl)CO < CC(C)(C)CC(O)CCl
0.00, 0.15, 0.18